Computed reactions, easiest found (gas phase, no zero-point energy; products apart, ions in contact; from a machine-learned potential)

Reactions of O/C=C1\CC2=C1OO2

| product | barrier (kcal/mol) | reaction energy (kcal/mol) |
|---|---|---|
| O=C1C/C(=C\O)C1=O | 5.3 ± 2.1 | -140.8 ± 0.3 |


Reactions of CC1=CCCC(C)=C1C

| product | barrier (kcal/mol) | reaction energy (kcal/mol) |
|---|---|---|
| CC1=C(C)C(C)CC=C1 | 45.5 ± 0.4 | +0.6 ± 0.4 |
| CC1=C(C)[C@@]2(C)C[C@H]2C1 | 66.7 ± 0.4 | +9.1 ± 0.4 |


Reactions of CO/C=C/NO

| product | barrier (kcal/mol) | reaction energy (kcal/mol) |
|---|---|---|
| COC(O)C=N | 39.2 ± 0.4 | -42.5 ± 0.4 |
| COC/C=N/O | 55.1 ± 0.4 | -11.2 ± 0.4 |


Reactions of CC(=[NH2+])OC(C)(C)C

| product | barrier (kcal/mol) | reaction energy (kcal/mol) |
|---|---|---|
| CC(=[NH2+])OCC(C)C | 39.6 ± 0.6 | +3.9 ± 0.6 |
| CC(=N)[OH+]C(C)(C)C | 53.2 ± 0.6 | +36.0 ± 0.6 |
| CC(C)=O.CC(C)=[NH2+] | 75.3 ± 0.6 | +1.6 ± 0.6 |
| C=C([NH3+])OC(C)(C)C | 83.0 ± 0.6 | +29.4 ± 0.6 |
| C=C(N)/[O+]=C(\C)CC.[H][H] | 112.4 ± 0.6 | +63.4 ± 0.6 |


Reactions of CC(C#CO)/C=C/P

| product | barrier (kcal/mol) | reaction energy (kcal/mol) |
|---|---|---|
| C[C@@H]1/C(=C\O)[C@H]1C=P | 37.5 ± 0.6 | -7.5 ± 0.6 |
| C[C@@H]1C(=C=O)[C@H]1CP | 39.7 ± 0.6 | -17.5 ± 0.6 |
| CC(C=C=O)/C=C/P | 61.8 ± 0.6 | -29.8 ± 0.6 |


Reactions of CC1CC=NC(=O)N1

| product | barrier (kcal/mol) | reaction energy (kcal/mol) |
|---|---|---|
| CC1CC=NC(O)=N1 | 45.8 ± 0.6 | +9.4 ± 0.6 |
| C=CN=C=O.CC=N | 51.9 ± 0.6 | +33.8 ± 0.6 |
| CC(N)/C=C\N=C=O | 56.5 ± 0.6 | +13.9 ± 0.6 |
| CC(=N)CCN=C=O | 56.9 ± 0.6 | +5.8 ± 0.6 |
| C=CC/C=N\C(=N)O | 66.7 ± 0.6 | +28.2 ± 0.6 |
| CC1C=CN=C(O)N1 | 87.5 ± 0.6 | +4.8 ± 0.6 |
| CC(CC=N)N=C=O | 93.6 ± 0.6 | +11.4 ± 0.6 |


Reactions of C[C@@]1(F)O[C@@H]1S

| product | barrier (kcal/mol) | reaction energy (kcal/mol) |
|---|---|---|
| CC(O)(F)C=S | 35.3 ± 0.4 | -14.8 ± 0.4 |
| CC(F)(S)C=O | 50.2 ± 0.5 | -13.5 ± 0.4 |
| C=C(F)C(O)S | 66.4 ± 0.4 | -3.1 ± 0.4 |


Reactions of C=C=NN(C)C(F)(Cl)N=C

| product | barrier (kcal/mol) | reaction energy (kcal/mol) |
|---|---|---|
| C=NC(F)(Cl)N=C.CC#N | 29.7 ± 0.7 | -30.1 ± 0.7 |
| C=N/C(F)=N\C.N#CCCl | 32.2 ± 0.7 | -27.6 ± 0.7 |
| C/N=C(\F)Cl.C=C=NN=C | 47.0 ± 0.7 | +15.6 ± 0.7 |
| C=N/C(Cl)=N/C.N#CCF | 58.6 ± 0.7 | -21.9 ± 0.7 |
| CN1N2C[C@@H]2C=N[C@@]1(F)Cl | 65.4 ± 0.8 | -13.3 ± 0.7 |